Computed activation energies (electronic energies, gas phase; from a machine-learned potential, ±3 kJ/mol)

# O=C=C(F)SC1(O)CO1

| product | barrier (kJ/mol) | kind |
|---|---|---|
| O=C=C(F)SC(=O)CO | 139 |  |
| O=C(O)CC(=O)C(F)=S | 162 |  |
| O=C1CO[C@@]2(O)S[C@@]12F | 167 |  |
| C=C(O)OC(=O)C(F)=S | 176 |  |
| O=C1CO1.O=CC(F)=S | 183 |  |
| O=C1CO1.O=C=C(F)S | 213 |  |
| COC(=O)SC(F)=C=O | 256 |  |

# SC1=C(Cl)CCNO1

| product | barrier (kJ/mol) | kind |
|---|---|---|
| C=C(Cl)C(=O)S.C=N | 85 | retro-[4+2] cycloaddition |
| ONCCC(Cl)=C=S | 172 |  |